[1,3] hydrogen shift, calculated (electronic energies, gas phase; closed-shell steps only)

(reaction energy; kcal/mol)
[BH3-]C(C=[N+](C)C)CO | BC(CO)CN(C)C | -2.6 ± 0.6
OC=C=C=S | O=CC=C=S | -15.2 ± 0.4
CC1=C(S)NCC=C1 | CC1C=CCNC1=S | -13.1 ± 0.6
CNC(=S)OCO | C/N=C(/S)OCO | 20.6 ± 0.5
N/C=C(/S)OCN | NCOC(=S)CN | -10.2 ± 0.5
C=C(SC(C)=S)C(C)C | C=C(S)SC(=C)C(C)C | 10.8 ± 0.6
CC(=S)C1(F)CN=NC1 | C[C@@H]([S-])[C@@]1(F)C=[N+]=NC1 | 47.9 ± 2.1
C=NC(=C)NC(=C)CBr | C=NC(=C)/N=C(/C)CBr | -3.4 ± 0.6
C[C@@H](CC=S)[C@@H]1[BH2-][NH2+]1 | C[C@@H](/C=C\S)[C@@H]1[BH2-][NH2+]1 | 1.5 ± 0.6
CCC(C)/C(=C\N)SC | CC[C@@H](C)[C@H](C=N)SC | -0.3 ± 0.6
C/N=C/C(F)C(C)C | CN/C=C(/F)C(C)C | 6.8 ± 0.6
C=CC(N)C(=O)CN | C=CC(N)/C(O)=C\N | 9.7 ± 0.6
O=C1C=CCC(CO)C1 | OCC1CC=C=C(O)C1 | 51.3 ± 0.4
CCC(=O)C(O)(CCl)OC | C/C=C(/O)C(O)(CCl)OC | 10.1 ± 0.7
O/N=C1/CCN(NS)C1 | O=NC1CCN(NS)C1 | 20.3 ± 0.6